Isomers by computed energy, kcal/mol (gas phase, no zero-point energy; best shapes found; from a machine-learned potential, ±0.6 kcal/mol)

isomer,energy
CB(N1C=C(C)C1S)C(C)(C)Cl,0
C=C(C=S)/C=[NH+]/[BH-](C)C(C)(C)Cl,15
C=C1C=[N+]([BH-](C)C(C)(C)Cl)C1S,31
C=C=C/[N+](=C\S)[BH-](C)C(C)(C)Cl,37
C[BH-]([N+]1=CC2(C)SC12)C(C)(C)Cl,39
C[BH-]([N+]1=C(S)C2CC21)C(C)(C)Cl,40
C[BH-]([N+]1=C(S)C(C)=C1)C(C)(C)Cl,51

isomer,energy
CC=C=CC(C)C(C)=N,0
CC1=C=C[C@H](C)[C@@H](C)N1,13
CC1=C2C[C@@]2(C)[C@@H](C)N1,20
CC1=[C-]C=C(C)C(C)[NH2+]1,42

isomer,energy
CC[C@H]1CC=N[C@H]1O,0
CCCC/C=N\C=O,7
CCC/C=C\N=C\O,8
CCC(C=O)CC=N,8

isomer,energy
O=C1CNC1F,0
CNC(F)=C=O,16
OC1=CNC1F,17
O[C@]12CN1[C@@H]2F,28
OC12C[NH+]1[C-]2F,73